Calculated reactions, lowest barriers found (electronic energies, gas phase; reactants and products apart; from a machine-learned potential)

reaction, barrier, reaction energy (kJ/mol)
C=C(C)BOC=O>>BC(=C)C.O=C=O,172 ± 2,+104 ± 2
C=C(C)BOC=O>>C=C(C)B=O.C=O,207 ± 2,+56 ± 2
C=C(C)BOC=O>>C=C1BOC(O)C1,227 ± 2,-1 ± 2
C=C(C)BOC=O>>C=C(C)BO.[C-]#[O+],258 ± 2,+7 ± 2
C=C(C)BOC=O>>C=C1BOCOC1,307 ± 2,+41 ± 2
C=C(C)BOC=O>>CC1=CC(O)OB1,338 ± 2,-14 ± 2
C=NC1(Br)C=CC1(C)C>>C=N/C(Br)=C\C=C(C)C,157 ± 3,-33 ± 3
C=NC1(Br)C=CC1(C)C>>C=N/C(Br)=C/C=C(C)C,162 ± 3,-32 ± 3
C=NC1(Br)C=CC1(C)C>>C=C(C)/C=C\C(Br)=N/C,173 ± 3,-37 ± 3
C=NC1(Br)C=CC1(C)C>>C=C(C)/C=C\C(Br)=N\C,196 ± 3,-53 ± 3
C=NC1(Br)C=CC1(C)C>>C#N.CC1(C)CC=C1Br,230 ± 3,+8 ± 3
C=NC1(Br)C=CC1(C)C>>CC1(C)C=CCN=C1Br,287 ± 9,-133 ± 3
C=NC1(Br)C=CC1(C)C>>C[C@]12C=C[C@@]1(Br)NCC2,311 ± 9,-64 ± 3
CC1CC(Br)=N1.COB1CC1Cl>>C=CCl.COB1CC(C)N=C1Br,158 ± 4,-186 ± 4